Lowest calculated barriers found (gas phase, no zero-point energy; products apart; machine-learned potential)

{"reactant": "CC(C)=C(N)C1(Br)CSC1", "reactions_kcal_mol": [{"product": "CC(C)=C(N)[C-]1C[S+](Br)C1", "barrier": 45.4, "reaction_energy": 43.7, "error": 2.2}, {"product": "BrC1CSC1.CC(C)=C=N", "barrier": 110.9, "reaction_energy": 27.4, "error": 0.7}]}